[1,5] hydrogen shift, calculated reaction energy (gas phase, electronic energies; closed-shell steps only; from a machine-learned potential)

reaction energy in kJ/mol
O=[N+]([O-])/C=C\O → O=C/C=[N+](/[O-])O: 23 ± 2
C=C=C(Br)/C(N=S)=N\O → C=C/C(Br)=C(\N=O)N=S: -13 ± 9
C/C(N)=C(/C)C(=O)C#CF → C=C(N)/C(C)=C(\O)C#CF: 40 ± 3
COC(/N=N/S)=C(/C)NO → C=C(NO)/C(=N\NS)OC: 6 ± 3
CNC(C)(C)C(=C=S)CO → C=[NH+]C(C)(C)/C(=C/[S-])CO: 90 ± 3
C=N/C=C(\S)C(Cl)OC → C/N=C\C(=S)C(Cl)OC: 23 ± 3
C/C=C\C1=C(O)B(C)CS1 → CC/C=C1/SCB(C)C1=O: 38 ± 3
C/C=C(\C=N\N)N(C)C → C=C/C(=C\NN)N(C)C: 48 ± 3
C#C/C=C\O → C=C=CC=O: -25 ± 1
N#Cc1ccc(/C=C\O)cc1 → N#CC1=CC/C(=C\C=O)C=C1: 89 ± 3
C=CC(O)=C=C=NC → C=CC(=O)C#CNC: -19 ± 2
CO/C(N=C=O)=C(/C)Br → C=C(Br)/C(=N\C=O)OC: 37 ± 3
C=N/C(=N\N(C)C)SCC → C/C=[S+]\C(=N/C)[N-]N(C)C: 174 ± 9
FC12COC(=CN1)C(=S)S2 → FC12COC(=C(S)S1)C=N2: 3 ± 3
C=C/N=N\CNS → C/C=N/N=C/NS: -107 ± 2
N#CC(C#N)=C1[C@H]2C[C@@H]12 → N#CC(=C=N)C1=C2CC21: 202 ± 3
O=C=C(Cl)/N=C1\CN1 → O=C/C(Cl)=N\C1=CN1: 101 ± 2
CC1(O)CC=NC(=O)C1=O → CC1(O)C=CN=C(O)C1=O: -2 ± 3
C=C1CCC(N)/C1=C\O → CC1=C(C=O)C(N)CC1: -31 ± 3
C=CC1CN=NC1=O → C=CC1C=NN=C1O: -5 ± 2